Lowest calculated barriers found (gas phase, no zero-point energy; relative to separate molecules; ±0.8 kcal/mol)

Reactant: BrC#CC1=CB1.C/C(F)=C(\O)P
Product: C=C(BC(C)(F)C(=O)P)C#CBr
Barrier: 14 kcal/mol
Reaction energy: -37 kcal/mol

Reactant: BrC#CC1=CB1.C/C(F)=C(\O)P
Product: CC(F)(C(=O)P)/C(Br)=C/C1=CB1
Barrier: 18 kcal/mol
Reaction energy: -55 kcal/mol

Reactant: BrC#CC1=CB1.C/C(F)=C(\O)P
Product: C[C@](F)(C(O)=P)[C@]1(C#CBr)BC1
Barrier: 26 kcal/mol
Reaction energy: -14 kcal/mol

Reactant: BrC#CC1=CB1.C/C(F)=C(\O)P
Product: C=C(BC(C)(F)C(O)=P)C#CBr
Barrier: 32 kcal/mol
Reaction energy: -33 kcal/mol